Easiest reactions found, calculated (gas phase, no zero-point energy; products apart; closed-shell steps only)

reaction, barrier, reaction energy (kJ/mol)
CC/C=C1\CCN(O)CC1C>>CC/C=C1\CCN=CC1C.O  262 ± 3  -92 ± 3
CC/C=C1\CCN(O)CC1C>>CC/C=C1\CC=NCC1C.O  270 ± 3  -95 ± 3
CC/C=C1\CCN(O)CC1C>>C=NCC/C(=C\CC)C(C)O  313 ± 9  -55 ± 3
CC/C=C1\CCN(O)CC1C>>CC/C=C(\CCN=O)C(C)C  457 ± 3  87 ± 3
C#CN(S)C(=O)N=O>>C=C=[N+]([S-])C(=O)N=O  201 ± 9  52 ± 9
C#CN(S)C(=O)N=O>>O=NC(=O)C=C=NS  225 ± 9  -84 ± 9
C=C=C1CNCC(C)(S)S1>>C=CC(=S)CNCC(C)=S  134 ± 3  4 ± 3
C=C=C1CNCC(C)(S)S1>>C=C=C(S)CNCC(C)=S  178 ± 3  67 ± 3
C=C=C1CNCC(C)(S)S1>>C=CC(=S)CNCC(=C)S  214 ± 3  19 ± 3
C=C=C1CNCC(C)(S)S1>>C=C=C1CNCC(C)([S-])[SH+]1  224 ± 3  162 ± 3
C=C=C1CNCC(C)(S)S1>>C=C=C(S)CN/C=C(/C)S  275 ± 9  59 ± 3
C/C=C(/OC=N)C(C)F>>C#N.CCC(=O)C(C)F  153 ± 3  -21 ± 3
C/C=C(/OC=N)C(C)F>>C/C=C(/NC=O)C(C)F  208 ± 3  -75 ± 3
C/C=C(/OC=N)C(C)F>>CC#CC(C)F.NC=O  220 ± 3  50 ± 3
C/C=C(/OC=N)C(C)F>>C=C/C(=C\C)OC=N.F  239 ± 3  47 ± 3
C/C=C(/OC=N)C(C)F>>C=C/C(=C/C)OC=N.F  241 ± 3  38 ± 3